Calculated reactions, lowest barriers found (gas phase, no zero-point energy; reactants and products apart)

reactant: C#CC(O)BC.CC1(F)BO1
product: CB[C@H](O)C1=CBO[C@]1(C)F
barrier: 0.17 ± 0.03 eV
reaction energy: -3.54 ± 0.03 eV

---

reactant: CC(=S)N[C@]1(C)CN[C@H]1Cl
product: CC(=S)NC1(C)C=NC1.Cl
barrier: 1.47 ± 0.03 eV
reaction energy: 0.84 ± 0.03 eV

reactant: CC(=S)N[C@]1(C)CN[C@H]1Cl
product: C/C(S)=N\[C@]1(C)CN[C@H]1Cl
barrier: 1.69 ± 0.03 eV
reaction energy: 0.59 ± 0.03 eV

reactant: CC(=S)N[C@]1(C)CN[C@H]1Cl
product: C=N.CC(=S)N/C(C)=C/Cl
barrier: 2.86 ± 0.09 eV
reaction energy: 1.01 ± 0.03 eV

reactant: CC(=S)N[C@]1(C)CN[C@H]1Cl
product: CC1=NC(C)(CNCCl)S1
barrier: 3.34 ± 0.03 eV
reaction energy: -0.04 ± 0.03 eV

reactant: CC(=S)N[C@]1(C)CN[C@H]1Cl
product: C.C[C@@]1(N=C=S)CN[C@H]1Cl
barrier: 3.87 ± 0.03 eV
reaction energy: 0.56 ± 0.03 eV

reactant: CC(=S)N[C@]1(C)CN[C@H]1Cl
product: CC(=S)C(C)(N)C/N=C\Cl
barrier: 4.12 ± 0.03 eV
reaction energy: 0.15 ± 0.03 eV

---

reactant: CC1(C)NNC1(C)O
product: CC(=O)C(C)(C)NN
barrier: 1.59 ± 0.02 eV
reaction energy: -0.59 ± 0.02 eV

reactant: CC1(C)NNC1(C)O
product: CC1=NNC1(C)C.O
barrier: 2.38 ± 0.03 eV
reaction energy: 0.36 ± 0.02 eV

reactant: CC1(C)NNC1(C)O
product: CC(=N)O.CC(C)=N
barrier: 2.80 ± 0.09 eV
reaction energy: -1.08 ± 0.03 eV

---

reactant: O=NC1=CC(F)CO1
product: F[C@H]1COC2=NO[C@@H]21
barrier: 1.96 ± 0.09 eV
reaction energy: 0.78 ± 0.09 eV

reactant: O=NC1=CC(F)CO1
product: F.O=Nc1ccco1
barrier: 2.25 ± 0.09 eV
reaction energy: -0.30 ± 0.09 eV

reactant: O=NC1=CC(F)CO1
product: O=NC(=O)[C@H]1C[C@H]1F
barrier: 2.49 ± 0.09 eV
reaction energy: 0.43 ± 0.09 eV

reactant: O=NC1=CC(F)CO1
product: O=NC1(F)C=CCO1
barrier: 2.55 ± 0.09 eV
reaction energy: -0.20 ± 0.09 eV

reactant: O=NC1=CC(F)CO1
product: C/C(F)=C\C(=O)N=O
barrier: 2.93 ± 0.09 eV
reaction energy: -0.24 ± 0.09 eV

reactant: O=NC1=CC(F)CO1
product: O/N=C1/C=C(F)CO1
barrier: 3.27 ± 0.09 eV
reaction energy: -0.89 ± 0.09 eV